Loss of ethane, calculated barrier and reaction energy (electronic energies, gas phase; products apart; closed-shell steps only)

(barrier, reaction energy; kcal/mol)
CCC(O)/N=C(/C)O | CC.CC(=O)/N=C/O | 56.0 ± 0.6 | 8.7 ± 0.6
CC[C@]1(O)C(C)=CC[C@@H]1F | CC.CC1=C(O)C(F)C=C1 | 73.1 ± 0.7 | 25.7 ± 0.7
CCC(C)/C=C\CN(C)C | C/C=C/C=C/N(C)C.CC | 73.8 ± 2.1 | 11.7 ± 0.7
CC[C@](O)(S)[C@@H](N)O | CC.NC(O)C(O)=S | 74.9 ± 0.6 | 10.8 ± 0.6
CCOC(=O)C(S)(CC)CN | CC.CCOC(=O)C(=S)CN | 79.9 ± 0.8 | 23.7 ± 0.8
C=N/C(CCC)=N/CC | C=NC(=C)/N=C/C.CC | 81.1 ± 0.6 | 21.0 ± 0.6
CCO[SiH2]O | CC.O=[SiH]O | 82.4 ± 0.3 | 18.4 ± 0.3
C=C(CCC)C(C)(O)CC | C=C(CCC)C(C)=O.CC | 85.4 ± 0.4 | 5.3 ± 0.4
CC[C@]1(O)C(C)=CC[C@@H]1F | CC.CC1=CCC(F)C1=O | 90.5 ± 0.7 | 10.2 ± 0.7
CCC(=N)P(C)CC | CC.CCP(C)C#N | 96.7 ± 0.6 | 1.3 ± 0.6
CC/C(C)=C(\CC)C(N)CC | CC.CC/C(C)=C(/C=N)CC | 104.1 ± 0.8 | 13.6 ± 0.8
CCC(N)(CC)C(N)F | CC.CCC(=N)C(N)F | 104.4 ± 0.6 | 16.8 ± 0.6